Easiest reactions found, calculated (gas phase, electronic energies; reactants and products apart; ±0.7 kcal/mol)

{"reactant": "O=[N+]([O-])/C=C/F.[CH2-][S+](C)C", "reactions_kcal_mol": [{"product": "C=O.CSC.O=N/C=C/F", "reaction_energy": -41.1, "barrier": 16.0, "type": "loss of formaldehyde"}, {"product": "[CH2-][S+](C)CC(F)/C=[N+](/[O-])O", "reaction_energy": -15.0, "barrier": 51.0, "type": "addition"}]}